Calculated reactions, lowest barriers found (gas phase, no zero-point energy; machine-learned potential)

C=N/C(N=O)=N/C

| product | barrier (kcal/mol) | reaction energy (kcal/mol) |
|---|---|---|
| C=NC(N=C)=NO | 22.4 ± 2.1 | -18.8 ± 2.1 |
| C=NC(=[N+]=C)N[O-] | 33.3 ± 2.1 | -5.0 ± 2.1 |

BrC#CN=C1CCCC1

| product | barrier (kcal/mol) | reaction energy (kcal/mol) |
|---|---|---|
| BrC=C=NC1=CCCC1 | 47.8 ± 0.6 | -10.3 ± 0.6 |